Computed reactions and barriers (electronic energies, gas phase; reactants and products apart; machine-learned potential)

reactant: C=N[CH2:1][F:2].[BH3:3]
product: C=N[CH3:1].[F:2][BH2:3]
bonds: broken C1-F2, B3-H4; formed C1-H4, F2-B3
barrier: 15.4 ± 0.4 kcal/mol
reaction energy: -50.6 ± 0.3 kcal/mol

reactant: C1=[CH:2]C[CH:3]=C1.CS(=O)CN=[CH2:1]
product: CS(=O)C/N=[CH:1]/[CH:2]1C=C[CH2:3]C1
bonds: broken C1-H4; formed C1-C2, H4-C3
barrier: 37.8 ± 0.8 kcal/mol
reaction energy: -24.3 ± 0.8 kcal/mol

reactant: C1=C[CH:3]=[CH:4]C1.C=NCS([CH3:1])=[O:2]
product: C=NC[S+]([CH2-:1])[O:2][CH:3]1C=CC[CH2:4]1
bonds: broken C1-H5; formed O2-C3, H5-C4
barrier: 62.3 ± 0.8 kcal/mol
reaction energy: 18.1 ± 0.8 kcal/mol

reactant: C1=C[CH:4]=[CH:3]C1.C=N[CH2:1]S(C)=[O:2]
product: C=N[CH-:1][S+](C)[O:2][CH:3]1CC=C[CH2:4]1
bonds: broken C1-H5; formed O2-C3, H5-C4
barrier: 63.0 ± 0.8 kcal/mol
reaction energy: 10.6 ± 0.8 kcal/mol

reactant: C1=C[CH:4]=[CH:3]C1.C=NCS([CH3:1])=[O:2]
product: C=NC[S+]([CH2-:1])[O:2][CH:3]1CC=C[CH2:4]1
bonds: broken C1-H5; formed O2-C3, H5-C4
barrier: 66.4 ± 0.8 kcal/mol
reaction energy: 18.9 ± 0.8 kcal/mol

reactant: C1=[CH:2]C[CH:3]=C1.OC/C=N/[CH3:1]
product: OC/C=N/[CH2:1][CH:2]1C=C[CH2:3]C1
bonds: broken C1-H4; formed C1-C2, H4-C3
barrier: 51.1 ± 2.1 kcal/mol
reaction energy: -20.4 ± 0.7 kcal/mol

reactant: C1=C[CH:3]=[CH:2]C1.OC/C=N/[CH3:1]
product: OC/C=N/[CH2:1][CH:2]1CC=C[CH2:3]1
bonds: broken C1-H4; formed C1-C2, H4-C3
barrier: 64.1 ± 2.1 kcal/mol
reaction energy: -20.1 ± 0.7 kcal/mol